Calculated relative energies of isomers, kcal/mol (electronic energies, gas phase; best shapes found)

O=C1C=C(O)C(CO)C1 < O=C1CC(=O)C(CO)C1 < O=C=CC(=O)CCCO < OCC1C=C(O)C=C1O < OCC1=C(O)C=C(O)C1 < OC1=C[C@]2(O)C[C@H]1CO2 < O=C1C[C@]2(CO)[C@@H](O)[C@H]12 < OCC1CC(O)=C=C1O
0.0, 1.0 ± 0.4, 16.9 ± 0.4, 18.3 ± 0.4, 20.1 ± 0.4, 22.4 ± 0.4, 43.2 ± 0.4, 51.1 ± 0.4

CP(CO)C(=O)C(C)(C)S < CP(CO)C1(O)SC1(C)C < CC1(C)S[PH](C)(CO)C1=O
0.0, 6.4 ± 0.7, 9.8 ± 0.7

C=N[C@H]1NC[C@@H](S)N1/C=N/O < C=NC(NC)N(C=S)CN=O < C=N[C@H]1NC[C@@H](S)N1CN=O < C=NC1NCC([S-])[NH+]1CN=O
0.0, 22.7 ± 0.8, 24.1 ± 0.8, 40.1 ± 0.8

C/C=C1\SS[C@](N)([SiH2]N)[C@@H]1C < C/C=C(/CC)SSC(=N)[SiH2]N < C/C=C(/CC)SS/C(N)=[SiH]\N
0.0, 9.5 ± 0.8, 34.3 ± 0.8

CP(C)(=O)CCF < CP1(C)(F)CCO1 < CP(C)(O)=CCF < C=P(C)(O)CCF < C=P(C)(C)OCF < CP1(C)(O)CC1F
0.0, 6.0 ± 0.5, 31.9 ± 0.5, 36.9 ± 0.5, 39.3 ± 0.5, 60.9 ± 0.5

C[C@@H]1C[C@H](O)[C@H](C=O)O1 < C[C@H]1C[C@H](O)[C@H](C=O)O1 < C=CC[C@H](O)[C@@H](O)C=O
0.0, 1.2 ± 0.4, 8.5 ± 0.4

CC[Si@]1(C)S[C@H]1CN < CC[SiH](C)SCC=N < CC[SiH](C)S/C=C/N < CC[SiH](C)S/[C-]=C/[NH3+]
0.0, 1.6 ± 0.6, 1.8 ± 0.6, 61.5 ± 0.6

C=C=NC(CC)OCC=S < C#CN1SCCOC1CC < C=C=NSCCO/C=C/C < C#CN(/C=C\C)SCCO
0.0, 3.9 ± 0.7, 6.1 ± 0.7, 21.2 ± 0.7

C[C@H]1CCN=N[C@@H]1N < CC1CC[N-]N1C=[NH2+] < CC(C=N)CCN=N < C[C@H]1CCNN2N[C@H]12
0.0, 12.4 ± 0.6, 12.8 ± 0.6, 31.4 ± 0.6

CCC1CN(CC)SN1 < CCNC/C(CC)=N\S < CCNCC(CC)N=S < CC/[NH+]=C/C(CC)N[S-]
0.0, 2.3 ± 2.1, 19.7 ± 2.1, 22.2 ± 2.1